Lowest calculated barriers found (gas phase, electronic energies; products apart; closed-shell steps only; from a machine-learned potential, ±0.6 kcal/mol)

Reactions of C[C@H](F)[C@H](C)C#CNN

| product | barrier (kcal/mol) | reaction energy (kcal/mol) |
|---|---|---|
| C[C@H](F)[C@H](C)/C=[C-]/[NH+]=N | 59.9 | +16.5 |
| C/C=C(\C)C#CNN.F | 60.8 | +11.8 |
| C=CF.CC=C=CNN | 61.2 | +23.9 |